Lowest calculated barriers found (gas phase, electronic energies; from a machine-learned potential, ±0.8 kcal/mol)

# COC(S)/C(O)=C(\C)C(C)=O

| product | barrier (kcal/mol) | reaction energy (kcal/mol) | kind |
|---|---|---|---|
| COC(S)C(=O)/C(C)=C(/C)O | 3.7 | 0.5 | [1,5] hydrogen shift |